Calculated reactions and barriers (gas phase, electronic energies; relative to separate molecules; products apart, ions in contact; closed-shell steps only; from a machine-learned potential)

reactant: O[C@@H]1C[C@@H:2]([OH:1])[CH2:3]1
product: OC1C[CH:2]=[CH:3]1.[OH2:1]
bonds: broken O1–C2, C3–H4; formed O1–H4
reaction energy: 73 ± 1 kJ/mol
barrier: 307 ± 1 kJ/mol

reactant: O[C@H]1C[C@H:1]([OH:2])[CH2:3]1
product: OC(C[CH:1]=[O:2])[CH3:3]
bonds: broken C1–C3, O2–H4; formed C3–H4
reaction energy: -74 ± 1 kJ/mol
barrier: 320 ± 1 kJ/mol

reactant: O[C@@H]1C[C@@H:1]([OH:2])C1
product: OC1C[C:1](=[O:2])C1.[H:3][H:4]
bonds: broken C1–H3, O2–H4; formed H3–H4
reaction energy: 84 ± 1 kJ/mol
barrier: 377 ± 1 kJ/mol

reactant: C[C:1](C[N:2]=[O:3])=C(O)[OH:4]
product: C[C:1]1(C(O)=[O:4])C[N:2]1[OH:3]
bonds: broken O4–H5; formed C1–N2, O3–H5
reaction energy: -61 ± 2 kJ/mol
barrier: 33 ± 2 kJ/mol

reactant: OC(=C(C[N:2]=[O:3])[CH3:1])[OH:4]
product: OC(C(C[NH:2][OH:3])=[CH2:1])=[O:4]
bonds: broken C1–H5, O4–H6; formed N2–H5, O3–H6
reaction energy: -96 ± 2 kJ/mol
barrier: 233 ± 9 kJ/mol

reactant: CC(=C(O)O)[CH2:1]N=[O:2]
product: CC(=C(O)O)/[CH:1]=N/[OH:2]
bonds: broken C1–H3; formed O2–H3
reaction energy: -100 ± 2 kJ/mol
barrier: 239 ± 3 kJ/mol

reactant: C/C(=[CH:1]\N(C)C)[OH:2]
product: CC([CH2:1]N(C)C)=[O:2]
bonds: broken O2–H3; formed C1–H3
reaction energy: -43 ± 2 kJ/mol
barrier: 237 ± 2 kJ/mol

reactant: CN(C)/C=[C:1](/[OH:2])[CH3:3]
product: CN(C)C=[C:1]=[CH2:3].[OH2:2]
bonds: broken C1–O2, C3–H4; formed O2–H4
reaction energy: 117 ± 2 kJ/mol
barrier: 361 ± 2 kJ/mol

reactant: CN(C)/C=[C:1](/[OH:2])[CH3:3]
product: CN(C)C=[C:1]=[O:2].[CH4:3]
bonds: broken C1–C3, O2–H4; formed C3–H4
reaction energy: 87 ± 2 kJ/mol
barrier: 381 ± 2 kJ/mol

reactant: CC(=O)O/[CH:1]=C(/CC(F)F)[OH:2]
product: CC(=O)O[CH2:1]C(CC(F)F)=[O:2]
bonds: broken O2–H3; formed C1–H3
reaction energy: -37 ± 3 kJ/mol
barrier: 151 ± 3 kJ/mol

reactant: CC(=O)O/C=[C:1](\[OH:2])[CH2:3]C(F)F
product: CC(=O)OC=[C:1]=[O:2].FC(F)[CH3:3]
bonds: broken C1–C3, O2–H4; formed C3–H4
reaction energy: 105 ± 3 kJ/mol
barrier: 426 ± 3 kJ/mol

reactant: COC(=O)C/C(=C/[CH:2]1C[CH2:3]1)[OH:1]
product: COC(=O)CC(/C=[CH:2]/C[CH3:3])=[O:1]
bonds: broken O1–H4, C2–C3; formed C3–H4
reaction energy: -65 ± 2 kJ/mol
barrier: 176 ± 2 kJ/mol

reactant: CO[C:3](C/C(=[CH:1]/C1CC1)[OH:2])=[O:4]
product: CO[C@@:3]1([OH:4])CC(=[O:2])[C@@H:1]1C1CC1
bonds: broken O2–H5; formed C1–C3, O4–H5
reaction energy: 83 ± 2 kJ/mol
barrier: 206 ± 2 kJ/mol

reactant: COC([CH2:3]/[C:1](=C/C1CC1)[OH:2])=[O:4]
product: C(C1CC1)=[C:1]=[O:2].COC(=[CH2:3])[OH:4]
bonds: broken C1–C3, O2–H5; formed O4–H5
reaction energy: 191 ± 2 kJ/mol
barrier: 219 ± 2 kJ/mol

reactant: COC(=O)[CH2:3]/[C:1](=C/C1CC1)[OH:2]
product: COC(=O)[CH:3]=[C:1]=CC1CC1.[OH2:2]
bonds: broken C1–O2, C3–H4; formed O2–H4
reaction energy: 126 ± 2 kJ/mol
barrier: 319 ± 2 kJ/mol

reactant: FSCC[OH:3].NS[C:2](NO)=[CH2:1]
product: NS[CH:2](NO)[CH2:1][O:3]CCSF
bonds: broken O3–H4; formed C1–O3, C2–H4
reaction energy: -44 ± 3 kJ/mol
barrier: 262 ± 3 kJ/mol

reactant: C/C=C1\CC[CH:1]([NH:2]C)[CH2:3]1
product: C/C=C1\CC[CH:1]=[CH:3]1.C[NH2:2]
bonds: broken C1–N2, C3–H4; formed N2–H4
reaction energy: 58 ± 3 kJ/mol
barrier: 267 ± 3 kJ/mol

reactant: C/[CH:1]=C1\CC[CH:2]([NH:3]C)[CH2:4]1
product: C[CH2:1]C(CC/[CH:2]=[N:3]\C)=[CH2:4]
bonds: broken C2–C4, N3–H5; formed C1–H5
reaction energy: 56 ± 3 kJ/mol
barrier: 278 ± 3 kJ/mol

reactant: CN[CH:3]1[CH2:2]C/C(=[CH:1]\C)[CH2:4]1
product: CN/[CH:3]=[CH:2]/CC([CH2:1]C)=[CH2:4]
bonds: broken C2–H5, C3–C4; formed C1–H5
reaction energy: 53 ± 3 kJ/mol
barrier: 323 ± 3 kJ/mol

reactant: C/C=C1\CC[CH:1]([NH:2]C)[CH2:3]1
product: C/C=C(\CC/[CH:1]=[N:2]\C)[CH3:3]
bonds: broken C1–C3, N2–H4; formed C3–H4
reaction energy: 51 ± 3 kJ/mol
barrier: 411 ± 3 kJ/mol

reactant: CC/[C:1](=C/[NH2:3])[OH:2]
product: CC[CH:1](C=[NH:3])[OH:2]
bonds: broken O2–H4, N3–H5; formed C1–H4, O2–H5
reaction energy: 3 ± 2 kJ/mol
barrier: 262 ± 2 kJ/mol

reactant: O/C(=[CH:1]/OC(F)(F)F)[CH2:2][S:3][CH3:4]
product: OC([CH2:1]OC(F)(F)F)=[CH2:2].[S:3]=[CH2:4]
bonds: broken C2–S3, C4–H5; formed C1–H5
reaction energy: 114 ± 3 kJ/mol
barrier: 196 ± 3 kJ/mol

reactant: CS[CH2:3]/[C:1](=C\OC(F)(F)F)[OH:2]
product: CS[CH3:3].FC(F)(F)OC=[C:1]=[O:2]
bonds: broken C1–C3, O2–H4; formed C3–H4
reaction energy: 141 ± 3 kJ/mol
barrier: 395 ± 3 kJ/mol

reactant: CS[C@H]1C[C@@H]1[SH:2].O=[S+]/[CH:1]=C1C=C/1[O-]
product: CS[C@H]1C[C@@H]1[S-:2].O=[S+][CH2:1]C1=CC1=O
bonds: broken S2–H3; formed C1–H3
reaction energy: 89 ± 9 kJ/mol
barrier: 125 ± 9 kJ/mol

reactant: CS[C@H]1C[C@@H:2]1S.O=[S+]/[CH:1]=C1C=C/1[O-]
product: CSC1C[C:2]1=[SH+].O=C1C=C1[CH2:1]S[O-]
bonds: broken C2–H3; formed C1–H3
reaction energy: 157 ± 9 kJ/mol
barrier: 190 ± 9 kJ/mol

reactant: C[S:3][C@H:4]1C[C@@H]1[SH:5].O=[S+]/C=C1C([O-:1])=[CH:2]\1
product: C[S+:3]([CH:2]1C([CH-][S+]=O)=C1[OH:1])[C-:4]1CC1[SH:5]
bonds: broken C4–H6, S5–H7; formed O1–H7, C2–S3, S5–H6
reaction energy: 187 ± 4 kJ/mol
barrier: 322 ± 4 kJ/mol

reactant: C=[C:3]([CH2:2]C#[CH:1])[OH:4]
product: C(=[CH2:1])=[CH2:2].C=[C:3]=[O:4]
bonds: broken C2–C3, O4–H5; formed C1–H5
reaction energy: 68 ± 1 kJ/mol
barrier: 205 ± 1 kJ/mol

reactant: C#CCC(=[CH2:1])[OH:2]
product: C#CCC([CH3:1])=[O:2]
bonds: broken O2–H3; formed C1–H3
reaction energy: -45 ± 1 kJ/mol
barrier: 247 ± 1 kJ/mol

reactant: OC([CH2:3][C:2]#[CH:1])=[CH2:4]
product: OC1=[CH:3][CH:2]=[CH:1][CH2:4]1
bonds: broken C3–H5; formed C1–C4, C2–H5
reaction energy: -132 ± 1 kJ/mol
barrier: 303 ± 1 kJ/mol

reactant: C#C[CH2:1][C:2](=C)[OH:3]
product: C#C[CH:1]=[C:2]=C.[OH2:3]
bonds: broken C1–H4, C2–O3; formed O3–H4
reaction energy: 120 ± 1 kJ/mol
barrier: 337 ± 1 kJ/mol

reactant: O[C:3]([CH2:2]C#[CH:1])=[CH2:4]
product: C(=[CH2:1])=[CH2:2].O[C:3]#[CH:4]
bonds: broken C2–C3, C4–H5; formed C1–H5
reaction energy: 208 ± 1 kJ/mol
barrier: 342 ± 1 kJ/mol

reactant: CCC[CH:1]([F:2])[PH2:3]
product: CCC[CH:1]=[PH:3].[FH:2]
bonds: broken C1–F2, P3–H4; formed F2–H4
reaction energy: 44 ± 2 kJ/mol
barrier: 219 ± 2 kJ/mol

reactant: CCC[CH:1]([F:2])[PH2:3]
product: CCC[CH:1]=[PH2:3][F:2]
bonds: broken C1–F2; formed F2–P3
reaction energy: 10 ± 2 kJ/mol
barrier: 232 ± 2 kJ/mol

reactant: CC[CH2:1][CH:2](P)[F:3]
product: CC/[CH:1]=[CH:2]/P.[FH:3]
bonds: broken C1–H4, C2–F3; formed F3–H4
reaction energy: 47 ± 2 kJ/mol
barrier: 260 ± 2 kJ/mol

reactant: CC[CH2:1][CH:2](F)[PH2:3]
product: CC[CH3:1].F[CH:2]=[PH:3]
bonds: broken C1–C2, P3–H4; formed C1–H4
reaction energy: 104 ± 2 kJ/mol
barrier: 391 ± 2 kJ/mol